Easiest reactions found, calculated (gas phase, electronic energies; products apart)

**C=C(C)CP[C@H]1N[C@H]1N**

| product | reaction energy (kcal/mol) | barrier (kcal/mol) | kind |
|---|---|---|---|
| C=C(C)CPC(N)C=N | -14.1 ± 0.6 | 48.4 ± 2.1 |  |
| C=C(C)CPC(=N)CN | -15.6 ± 0.6 | 54.3 ± 0.6 |  |
| C=C(C)CPC1C=N1.N | +25.5 ± 0.6 | 60.7 ± 0.6 | loss of ammonia |
| C=C(C)CP/C(N)=C\N | -12.8 ± 0.6 | 64.6 ± 0.6 |  |